Lowest calculated barriers found (electronic energies, gas phase; reactants and products apart)

From C=C[C@H](S)OC[C@H](C)N

| product | barrier (kcal/mol) | reaction energy (kcal/mol) | kind |
|---|---|---|---|
| C=CC=S.CC(N)CO | 38 ± 1 | 10 ± 1 |  |
| C=C.CC(N)COC=S | 56 ± 2 | 11 ± 1 | loss of ethylene |
| C.C=CC(S)OCC=N | 87 ± 2 | 19 ± 1 | loss of methane |

* * *

From CN1OC=C1CN.O=C1N=NC1O

| product | barrier (kcal/mol) | reaction energy (kcal/mol) | kind |
|---|---|---|---|
| CN1O[C@H](O[C@@H]2N=NC2=O)[C@H]1CN | 39 ± 1 | -23 ± 1 | addition |

* * *

From CCC1=C(Cl)C(S)OC1

| product | barrier (kcal/mol) | reaction energy (kcal/mol) | kind |
|---|---|---|---|
| CC/C(CO)=C(\Cl)C=S | 38 ± 1 | 9 ± 1 |  |
| CCc1cocc1Cl.S | 43 ± 1 | 4 ± 1 | loss of hydrogen sulfide |
| CC[C@H]1CO[C@@H]2S[C@]12Cl | 58 ± 1 | 0 ± 1 |  |
| C=C(CC)C(S)(Cl)C=O | 61 ± 1 | 6 ± 1 |  |
| CC/C(=C\Cl)COC=S | 83 ± 1 | 6 ± 1 |  |